Calculated reactions, lowest barriers found (electronic energies, gas phase; reactants and products apart; machine-learned potential)

# CCC/C(O)=N\O

| product | barrier (kJ/mol) | reaction energy (kJ/mol) | kind |
|---|---|---|---|
| CCCC(=O)NO | 163 ± 2 | -24 ± 2 | [1,3] hydrogen shift |
| C=C.C=C(O)NO | 290 ± 2 | 183 ± 2 | loss of ethylene |
| C=C(O)N=O.CC | 344 ± 2 | 154 ± 2 | loss of ethane |
| CCC.O=C=NO | 381 ± 2 | 102 ± 2 |  |
| CCCO.N#CO | 435 ± 2 | 1 ± 2 |  |

# COC#CC=N.CON1OP1C(=O)CCl

| product | barrier (kJ/mol) | reaction energy (kJ/mol) | kind |
|---|---|---|---|
| COC(=C=C=N)C(O)(CCl)P1ON1OC | 125 ± 4 | -119 ± 4 | addition |
| COC1=C=CNC(CCl)(P2ON2OC)O1 | 140 ± 4 | -73 ± 4 | [4+2] cycloaddition |
| COC(=C=CN)CON1OP1C(=O)CCl | 246 ± 5 | -141 ± 4 | addition |
| COC(=C=CN)C(Cl)C(=O)P1ON1OC | 283 ± 5 | -135 ± 4 | addition |

# C[C@H]1C(=C=S)[C@H]1O

| product | barrier (kJ/mol) | reaction energy (kJ/mol) | kind |
|---|---|---|---|
| CC(C#C[S-])C=[OH+] | 129 ± 2 | 113 ± 2 | ring opening |
| CC(C=O)C=C=S | 129 ± 2 | -97 ± 2 |  |
| CC1C(=S)/C1=C/O | 188 ± 9 | 5 ± 2 | [1,3] shift of a group |